[1,3] hydrogen shift: 7 computed examples (electronic energies, gas phase; closed-shell steps only; machine-learned potential, ±0.6 kcal/mol)

(barrier, reaction energy; kcal/mol)
CNC1=C=C(C)OCC1 | C/N=C1/C=C(C)OCC1 | 27.2 | -39.0
O=C(F)/C(O)=N\CCC[SiH3] | O=C(F)C(=O)NCCC[SiH3] | 40.6 | -16.4
CN[C@@]1(S)N[C@H]1C(N)=O | CN[C@@]1(S)N[C@H]1C(=N)O | 51.0 | 12.9
C/C(O)=C1/COCC1=N | CC(=O)C1COCC1=N | 58.3 | -7.0
N/C(=C\P)CF | N/C(=C\F)CP | 70.8 | 3.2
CC/N=C/C(O)O | CCNC=C(O)O | 75.9 | 2.8
C=NC1CNCOC1=O | C=NC1=C(O)OCNC1 | 77.2 | 12.1